Loss of chloromethane, calculated (electronic energies, gas phase; products apart; closed-shell steps only; machine-learned potential)

barrier, reaction energy in eV
- CC1=CCC(=O)C1(Br)CCl → CC1=C(Br)C(=O)C=C1.CCl: 3.41 ± 0.09, 1.27 ± 0.03
- C=NSCCl → C#[N+][S-].CCl: 2.79 ± 0.09, 0.99 ± 0.02
- CNC(C)(Cl)CCl → CC(=N)CCl.CCl: 3.41 ± 0.02, 0.72 ± 0.02
- C/C=C(\C)C(O)CCl → C/C=C(\C)C=O.CCl: 3.94 ± 0.02, 0.43 ± 0.02
- CC(C)B(O)CCl → CC(C)=BO.CCl: 3.58 ± 0.02, 2.53 ± 0.02